Computed reactant, transition state and product (gas phase, no zero-point energy; ±2 kJ/mol)

N=C([O-])CC1CC1 → NC(=O)CC1[CH-]C1 ([1,5] hydrogen shift)

15
reactant, positions in Å
C 0.71 -0.46 0.50
C 1.71 0.70 0.38
O 1.55 1.65 1.20
N 2.61 0.55 -0.57
C -0.71 0.03 0.35
C -1.79 -0.93 -0.06
C -1.29 0.12 -1.02
H 0.93 -1.22 -0.26
H 0.84 -0.91 1.49
H 3.20 1.38 -0.53
H -0.98 0.81 1.04
H -1.50 -1.96 -0.24
H -2.78 -0.81 0.36
H -1.95 0.95 -1.25
H -0.66 -0.20 -1.84

15
transition state, 128 kJ/mol above the reactant
C 0.68 -0.80 0.51
C 1.67 0.36 0.59
O 2.90 0.18 0.60
N 1.05 1.55 0.67
C -0.38 -0.63 -0.58
C -1.83 -0.56 -0.20
C -1.12 0.70 -0.65
H 1.26 -1.72 0.37
H 0.19 -0.87 1.48
H 1.67 2.33 0.55
H -0.15 -1.17 -1.49
H -2.07 -0.68 0.86
H -2.54 -1.07 -0.85
H -1.37 0.96 -1.68
H 0.00 1.49 0.21

15
product, +127 kJ/mol relative to the reactant
C 0.64 -0.75 0.56
C 1.70 0.34 0.55
O 2.91 0.11 0.52
N 1.15 1.58 0.60
C -0.39 -0.59 -0.55
C -1.86 -0.67 -0.22
C -1.23 0.68 -0.56
H 1.16 -1.71 0.51
H 0.12 -0.69 1.52
H 1.78 2.33 0.38
H -0.09 -1.06 -1.48
H -2.12 -0.87 0.82
H -2.49 -1.19 -0.93
H -1.47 0.96 -1.60
H 0.13 1.60 0.28

Bond lengths, start to saddle to product (Å; atoms in order): C7–H15 1.08, 1.62, 1.85; N4–H15 3.58, 1.14, 1.07